Computed activation energies (gas phase, no zero-point energy)

{"reactant": "CC(=O)[SiH2]CCO", "reactions_kj_mol": [{"product": "CC1(O)OCC[SiH2]1", "barrier": 177, "error": 2}, {"product": "C=C(O)[SiH2]CCO", "barrier": 286, "error": 2, "type": "[1,3] hydrogen shift"}, {"product": "C=C[SiH2]C(C)=O.O", "barrier": 289, "error": 2, "type": "loss of water"}, {"product": "C.O=C1OCC[SiH2]1", "barrier": 292, "error": 2, "type": "loss of methane"}, {"product": "C=O.C[SiH2]C(C)=O", "barrier": 382, "error": 2, "type": "loss of formaldehyde"}]}

* * *

{"reactant": "C=C(C)N(C)CNS", "reactions_kj_mol": [{"product": "C=NS.CN=C(C)C", "barrier": 180, "error": 2}, {"product": "C=C(C)NC.C=NS", "barrier": 219, "error": 2}, {"product": "C=C(C)[N-]C.C=[NH+]S", "barrier": 295, "error": 9, "type": "dissociation"}]}

* * *

{"reactant": "C=C=CC(C)(C)C(C)(C)N", "reactions_kj_mol": [{"product": "C=CC=C(C)C.CC(C)=N", "barrier": 189, "error": 3}, {"product": "C=C(C)N.C=CC=C(C)C", "barrier": 238, "error": 3}, {"product": "C=C=CC(C)(C)C(=C)C.N", "barrier": 295, "error": 3, "type": "loss of ammonia"}, {"product": "C=C=CC(C)C.CC(C)=N", "barrier": 391, "error": 3}, {"product": "C.C=C=CC(C)(C)C(C)=N", "barrier": 418, "error": 9, "type": "loss of methane"}]}